Calculated start, saddle point and product (electronic energies, gas phase; machine-learned potential, ±3 kJ/mol)

F.[CH2-]C#COC(F)(F)F → [CH2-]/C(F)=C\OC(F)(F)F (addition)

Reactant (Å):
C 0.06 0.19 0.23
C -0.33 1.44 0.31
C -0.64 2.70 0.54
O -0.19 -0.38 -1.08
C 0.20 -1.64 -1.20
F -0.08 -2.04 -2.46
F 1.51 -1.83 -1.02
F -0.43 -2.49 -0.38
H 0.73 -0.60 1.45
H -1.62 2.98 0.92
H 0.06 3.50 0.36
F 1.16 -1.07 2.24

Transition state (Å), 72 kJ/mol above it:
C 0.50 0.02 0.33
C -0.02 1.13 0.81
C -0.66 2.28 0.56
O 0.17 -0.36 -1.02
C 0.12 -1.65 -1.24
F -0.23 -1.86 -2.51
F 1.31 -2.28 -1.06
F -0.75 -2.32 -0.47
H 1.18 -0.64 0.83
H -1.60 2.50 1.05
H -0.14 3.09 0.07
F 0.54 0.85 2.56

Product (Å), at -2 kJ/mol:
C 0.78 -0.13 0.61
C -0.01 0.88 1.18
C -1.03 1.65 0.72
O 0.67 -0.11 -0.85
C 0.30 -1.25 -1.38
F 0.23 -1.10 -2.72
F 1.16 -2.27 -1.16
F -0.90 -1.70 -0.99
H 1.82 -0.15 0.90
H -1.57 2.29 1.40
H -1.34 1.56 -0.31
F 0.32 1.07 2.50

Bond lengths, start to saddle to product (Å; atoms in order): H9–F12 1.01, 2.37, 2.51; C1–H9 1.60, 1.07, 1.08; C2–F12 3.50, 1.85, 1.38


CC(C)C(=O)/C(N)=C(\Cl)CCl → C=C(Cl)C(=N)C(=O)C(C)C.Cl (loss of hydrogen chloride)

Reactant (Å):
C -1.23 0.99 1.37
C 0.16 0.38 1.60
C 0.32 -0.12 3.02
C 0.39 -0.73 0.59
O 0.51 -1.89 0.90
C 0.49 -0.31 -0.85
N 1.65 0.40 -1.17
C -0.48 -0.53 -1.75
Cl -1.92 -1.38 -1.30
C -0.39 -0.07 -3.16
Cl 0.76 -1.06 -4.14
H -1.35 1.37 0.35
H -1.38 1.82 2.06
H -2.01 0.25 1.55
H 0.90 1.16 1.38
H -0.40 -0.90 3.24
H 1.32 -0.54 3.18
H 0.17 0.70 3.72
H 1.95 0.29 -2.13
H 2.42 0.21 -0.55
H -1.35 -0.13 -3.66
H -0.01 0.95 -3.21

Transition state (Å), 89 kJ/mol above it:
C -1.26 1.03 1.34
C 0.13 0.42 1.62
C 0.26 -0.06 3.05
C 0.42 -0.70 0.65
O 0.66 -1.84 0.96
C 0.48 -0.34 -0.83
N 1.64 -0.02 -1.34
C -0.63 -0.43 -1.70
Cl -1.93 -1.47 -1.22
C -0.59 0.15 -2.93
Cl 1.45 -0.83 -4.16
H -1.35 1.39 0.32
H -1.42 1.86 2.02
H -2.04 0.29 1.51
H 0.87 1.20 1.41
H -0.48 -0.83 3.26
H 1.24 -0.49 3.23
H 0.11 0.77 3.74
H 1.76 -0.16 -2.40
H 2.46 0.01 -0.75
H -1.36 -0.04 -3.66
H 0.08 0.98 -3.10

Product (Å), at +40 kJ/mol:
C -1.27 1.04 1.33
C 0.10 0.41 1.62
C 0.22 -0.02 3.07
C 0.35 -0.75 0.69
O 0.52 -1.89 1.06
C 0.48 -0.44 -0.79
N 1.62 -0.15 -1.30
C -0.71 -0.50 -1.67
Cl -2.01 -1.49 -1.08
C -0.82 0.17 -2.81
Cl 2.49 -0.39 -4.33
H -1.36 1.38 0.29
H -1.41 1.90 1.97
H -2.06 0.33 1.52
H 0.87 1.16 1.39
H -0.53 -0.78 3.30
H 1.20 -0.45 3.28
H 0.06 0.83 3.73
H 2.14 -0.27 -3.07
H 2.35 -0.11 -0.59
H -1.70 0.10 -3.42
H 0.00 0.79 -3.14

Bond lengths, start to saddle to product (Å; atoms in order): N7–H19 1.01, 1.07, 1.86; C10–Cl11 1.81, 2.58, 3.68; Cl11–H19 2.70, 1.91, 1.31